Easiest computed reactions found for CC#C/C=C/C=O, by partner (electronic energies, gas phase; relative to separate molecules; ±2 kJ/mol)

- nitrone → CC#C[C@@H]1CN(C)O[C@H]1C=O (barrier 41 kJ/mol, reaction energy -107 kJ/mol)
- hydrogen chloride → CC=C=CC(Cl)C=O (barrier 162 kJ/mol, reaction energy -34 kJ/mol)
- hydrogen sulfide → CC(S)=C=CCC=O (barrier 181 kJ/mol, reaction energy -57 kJ/mol)
- formonitrile oxide → Cc1oncc1/C=C/C=O (barrier 67 kJ/mol, reaction energy -334 kJ/mol)
- vinyl alcohol → CC1=C=C[C@@H](C=O)C[C@H]1O (barrier 150 kJ/mol, reaction energy -52 kJ/mol)
- hydrazine → CC(=C=C/C=C\[O-])[NH2+]N (barrier 115 kJ/mol, reaction energy 103 kJ/mol)
- dimethylamine → CC#CC(CC=O)N(C)C (barrier 152 kJ/mol, reaction energy -61 kJ/mol)
- formic acid → C/C(=C\C=C\C=O)OC=O (barrier 147 kJ/mol, reaction energy -110 kJ/mol)
- furan → CC1=C=C[C@@H](C=O)[C@H]2OC=C[C@@H]12 (barrier 154 kJ/mol, reaction energy 10 kJ/mol)
- acetic acid → CC#CC(CC=O)OC(C)=O (barrier 150 kJ/mol, reaction energy -31 kJ/mol)